Calculated reactions, lowest barriers found (electronic energies, gas phase; products apart; closed-shell steps only; machine-learned potential)

Fc1ccc(C2=NOCC2)cc1
- Fc1ccc(C2=CC[OH+][N-]2)cc1: Ea = 73 ± 1 kcal/mol   ΔE = 59 ± 1 kcal/mol  (hydrogen shift)
- C/C=C(\N=O)c1ccc(F)cc1: Ea = 79 ± 1 kcal/mol   ΔE = 26 ± 1 kcal/mol
- C=CC(N=O)c1ccc(F)cc1: Ea = 86 ± 1 kcal/mol   ΔE = 33 ± 1 kcal/mol

* * *

COC/C=C(\CO)C(Cl)SC
- C=C[C@H](CO)[C@H](Cl)SC.C=O: Ea = 52 ± 1 kcal/mol   ΔE = 10 ± 1 kcal/mol  (loss of formaldehyde)
- C=C(/C=C/OC)C(Cl)SC.O: Ea = 66 ± 1 kcal/mol   ΔE = 6 ± 1 kcal/mol  (loss of water)
- COCC[C@]1([C@H](Cl)SC)CO1: Ea = 75 ± 1 kcal/mol   ΔE = 10 ± 1 kcal/mol
- COCC[C@]1([C@@H](Cl)SC)CO1: Ea = 75 ± 1 kcal/mol   ΔE = 9 ± 1 kcal/mol

* * *

C=C(N)NN(S)C(O)(F)CC
- CCC(O)(F)N([S-])/[NH+]=C(\C)N: Ea = 23 ± 1 kcal/mol   ΔE = 4 ± 1 kcal/mol  ([1,5] hydrogen shift)
- C=C(N)NN(S)C(=O)CC.F: Ea = 34 ± 1 kcal/mol   ΔE = 4 ± 1 kcal/mol  (loss of hydrogen fluoride)
- C=C(N)[NH2+]N([S-])C(O)(F)CC: Ea = 36 ± 1 kcal/mol   ΔE = 26 ± 1 kcal/mol  ([1,3] hydrogen shift)

* * *

C=CC#C/C(N)=C/N
- CC=C=C=C(N)[C]N: Ea = 76 ± 1 kcal/mol   ΔE = 40 ± 1 kcal/mol  ([1,6] hydrogen shift)
- NC1=C=C=CCC1N: Ea = 78 ± 1 kcal/mol   ΔE = 34 ± 1 kcal/mol  (ring closure (ring of 6))
- C=CC=C=C([NH-])C=[NH2+]: Ea = 78 ± 1 kcal/mol   ΔE = 31 ± 1 kcal/mol  ([1,4] hydrogen shift)
- C#CC=C.N=C=CN: Ea = 103 ± 1 kcal/mol   ΔE = 43 ± 1 kcal/mol

* * *

C=C(C)/C(CO)=N\CS
- C=C(C)/C(CO)=[NH+]\C[S-]: Ea = 35 ± 1 kcal/mol   ΔE = 22 ± 1 kcal/mol  ([1,3] hydrogen shift)

* * *

NC#COC(O)=S
- O=C=S.[NH2+]=C=C[O-]: Ea = 17 ± 1 kcal/mol   ΔE = -19 ± 1 kcal/mol
- NC=C=O.O=C=S: Ea = 20 ± 1 kcal/mol   ΔE = -44 ± 1 kcal/mol
- NC#COC(=O)S: Ea = 28 ± 1 kcal/mol   ΔE = -9 ± 1 kcal/mol  ([1,3] hydrogen shift)
- N=C=C1OC1(O)S: Ea = 56 ± 1 kcal/mol   ΔE = 15 ± 1 kcal/mol
- N=C=COC(O)=S: Ea = 77 ± 1 kcal/mol   ΔE = -18 ± 1 kcal/mol

* * *

CC(=O)CC1=NOCC1
- CC1(O)CC2=CCON21: Ea = 61 ± 1 kcal/mol   ΔE = 36 ± 1 kcal/mol
- CC(=O)/C=C1/CCON1: Ea = 65 ± 1 kcal/mol   ΔE = 7 ± 1 kcal/mol  ([1,3] hydrogen shift)
- C/C(O)=C/C1=NOCC1: Ea = 66 ± 1 kcal/mol   ΔE = -1 ± 1 kcal/mol  ([1,3] hydrogen shift)
- C/C=C(/CC(C)=O)N=O: Ea = 80 ± 1 kcal/mol   ΔE = 23 ± 2 kcal/mol
- C=CC(CC(C)=O)N=O: Ea = 84 ± 1 kcal/mol   ΔE = 29 ± 1 kcal/mol
- C.O=C=CC1=NOCC1: Ea = 85 ± 1 kcal/mol   ΔE = 24 ± 1 kcal/mol  (loss of methane)

* * *

CNC(N)(N)CC(=S)C(N)=O
- CN[C@]1(N)CC(=S)[C@](N)(O)N1: Ea = 45 ± 1 kcal/mol   ΔE = 11 ± 1 kcal/mol
- CNC(N)(N)CC(=S)C(=N)O: Ea = 52 ± 1 kcal/mol   ΔE = 18 ± 1 kcal/mol  ([1,3] hydrogen shift)
- CNC(=N)CC(=S)C(N)=O.N: Ea = 54 ± 1 kcal/mol   ΔE = 4 ± 1 kcal/mol  (loss of ammonia)
- CNC1(N)C/C(=C(\N)O)SN1: Ea = 55 ± 1 kcal/mol   ΔE = 21 ± 1 kcal/mol
- CNC1(N)C/C(=C(/N)O)SN1: Ea = 55 ± 1 kcal/mol   ΔE = 24 ± 1 kcal/mol
- CN[C@]1([NH3+])C[C@@]([S-])(C(N)=O)N1: Ea = 55 ± 1 kcal/mol   ΔE = 26 ± 1 kcal/mol
- C/N=C(/N)CC(=S)C(N)=O.N: Ea = 62 ± 1 kcal/mol   ΔE = 7 ± 1 kcal/mol  (loss of ammonia)

* * *

NCC1=NOCC1
- C=N.[C]1CCON1: Ea = 69 ± 1 kcal/mol   ΔE = 60 ± 1 kcal/mol
- NCC1=CC[OH+][N-]1: Ea = 72 ± 1 kcal/mol   ΔE = 59 ± 1 kcal/mol  (hydrogen shift)
- C1CC2(CN2)NO1: Ea = 73 ± 1 kcal/mol   ΔE = 27 ± 1 kcal/mol
- C/C=C(/CN)N=O: Ea = 82 ± 1 kcal/mol   ΔE = 23 ± 1 kcal/mol
- C=CC(CN)N=O: Ea = 83 ± 1 kcal/mol   ΔE = 29 ± 1 kcal/mol

* * *

CB(S)C1(C(C)C)CC1
- CBS.CC(C)C1=CC1: Ea = 62 ± 1 kcal/mol   ΔE = 56 ± 1 kcal/mol
- C/C=C(\B(C)S)C(C)C: Ea = 65 ± 2 kcal/mol   ΔE = -6 ± 1 kcal/mol
- CCC(B(C)S)=C(C)C: Ea = 71 ± 2 kcal/mol   ΔE = -6 ± 1 kcal/mol
- CC[C@]1(B(C)S)C[C@@H]1C: Ea = 76 ± 2 kcal/mol   ΔE = -1 ± 1 kcal/mol
- CSBC1(C(C)C)CC1: Ea = 117 ± 1 kcal/mol   ΔE = 11 ± 1 kcal/mol

* * *

C[C@H]1C(CBr)=CO[C@@H]1O
- Br.C=C(C=O)C(C)C=O: Ea = 25 ± 1 kcal/mol   ΔE = 18 ± 1 kcal/mol  (loss of hydrogen bromide)
- C[C@H](C=O)[C@H](C=O)CBr: Ea = 42 ± 1 kcal/mol   ΔE = 2 ± 1 kcal/mol
- CC(C=O)/C(=C\O)CBr: Ea = 47 ± 1 kcal/mol   ΔE = 9 ± 1 kcal/mol
- C[C@@H]1[C@@H](O)[C@@]1(C=O)CBr: Ea = 51 ± 1 kcal/mol   ΔE = 14 ± 1 kcal/mol  ([1,3] shift of a group)

* * *

C=C(N)C1CNCO1
- C=NCO/C=C(\C)N: Ea = 50 ± 1 kcal/mol   ΔE = 18 ± 1 kcal/mol
- C=NCC(O)C(=C)N: Ea = 55 ± 1 kcal/mol   ΔE = 6 ± 1 kcal/mol
- C=NCC(O)C(C)=N: Ea = 64 ± 1 kcal/mol   ΔE = 2 ± 1 kcal/mol
- CC(=N)C1CNCO1: Ea = 71 ± 1 kcal/mol   ΔE = -3 ± 1 kcal/mol  ([1,3] hydrogen shift)